Substituent effects on [R]C1C[CH+]CCC1 (hydrogen shift), calculated (gas phase, no zero-point energy; lowest routes found)

R = isopropenyl: C=C(C)C1C[CH+]CCC1 → [CH2+]C(C)=C1CCCCC1

R,barrier / eV,reaction energy / eV
isopropenyl,0.06 ± 0.02,-0.99 ± 0.02
oxiranyl,0.08 ± 0.02,-0.82 ± 0.02
cyclopropyl,0.10 ± 0.02,-1.19 ± 0.02
ethyl,0.11 ± 0.01,-0.64 ± 0.01
cyclobutyl,0.13 ± 0.02,-0.75 ± 0.02
4-pyridyl,0.15 ± 0.04,-0.83 ± 0.04
methyl,0.23 ± 0.01,-0.51 ± 0.01
2-furyl,0.25 ± 0.02,-1.55 ± 0.02
vinyl,0.25 ± 0.01,-0.83 ± 0.01
chloromethyl,0.29 ± 0.02,-0.36 ± 0.02
4-methylphenyl,0.37 ± 0.02,-1.10 ± 0.02
dimethylphosphino,0.48 ± 0.03,-1.16 ± 0.03